Computed barriers and reaction energies (electronic energies, gas phase; products apart; machine-learned potential)

C[C@@:3]1([NH2:4])CPN[C@@H:2]1C#[CH:1]>>C[C:3](CPN[CH:2]=C=[CH2:1])=[NH:4]
broken C2–C3, N4–H5; formed C1–H5
barrier 183 ± 3 kJ/mol, energy change 39 ± 3 kJ/mol

C[C@@]1(N)C[PH:4][NH:3][C@@H:2]1C#[CH:1]>>CC(N)(C[P:4]=[NH:3])[CH:2]=C=[CH2:1]
broken C2–N3, P4–H5; formed C1–H5
barrier 250 ± 3 kJ/mol, energy change 56 ± 3 kJ/mol

C#C[C@H]1NPC[C@@:1]1([CH3:2])[NH2:3]>>C#CC1NPC[C:1]1=[CH2:2].[NH3:3]
broken C1–N3, C2–H4; formed N3–H4
barrier 311 ± 3 kJ/mol, energy change 85 ± 3 kJ/mol

C[C@@]1(N)CP[NH:3][C@@H]1[C:2]#[CH:1]>>C[C@@]1(N)CP[N:3]2[C@@H]1[C:2]2=[CH2:1]
broken N3–H4; formed C1–H4, C2–N3
barrier 369 ± 3 kJ/mol, energy change 22 ± 3 kJ/mol

C#C[C@@H]1NPC[C@:1]1([CH3:2])[NH2:3]>>C#CC1NPC[C:1]1=[NH:3].[CH4:2]
broken C1–C2, N3–H4; formed C2–H4
barrier 372 ± 9 kJ/mol, energy change 75 ± 3 kJ/mol